Computed activation energies (gas phase, electronic energies; relative to separate molecules; closed-shell steps only)

From C=C1C[C@@H]2O[C@H]12.CCNC(=O)F

| product | barrier (kcal/mol) |
|---|---|
| CCN(C(=O)F)[C@@]1(C)C[C@@H]2O[C@@H]21 | 58.6 ± 0.8 |
| CC/N=C(/F)OC[C@@H]1C[C@@H]2O[C@H]12 | 59.5 ± 0.9 |
| CC/N=C(/F)OC[C@H]1C[C@@H]2O[C@H]12 | 60.7 ± 0.9 |
| C[C@H](C[C@H]1C[C@@H]2O[C@H]12)NC(=O)F | 88.7 ± 0.8 |

From CB/C(F)=C/C.O/C=C(\O)S

| product | barrier (kcal/mol) |
|---|---|
| C/C=C(\F)B(C)[C@@H](O)[C@H](O)S | 4.1 ± 0.8 |
| C=CC1(F)[BH-](C)[SH+]C1(O)CO | 47.1 ± 0.8 |

From C=CCC(O)S.C[SiH](F)Br

| product | barrier (kcal/mol) |
|---|---|
| C=CC[C@@H](S)O[Si@@](C)(F)Br.[H][H] | 32.7 ± 0.7 |
| C[C@@H](C[C@H](O)S)[Si@@](C)(F)Br | 49.9 ± 0.7 |

From CCC1(F)NO1

| product | barrier (kcal/mol) |
|---|---|
| CCNC(=O)F | 43.7 ± 2.1 |
| CC/C(F)=[NH+]\[O-] | 45.4 ± 0.4 |
| CCC(=O)NF | 54.5 ± 2.0 |

From Br[BH-]1C=[O+]CC1.CC(C)=CSN

| product | barrier (kcal/mol) |
|---|---|
| C/C(=C\SN)CC1[OH+]CC[BH-]1Br | 56.2 ± 0.8 |
| CC(C)(CSN)C1C[O+]=C[BH-]1Br | 80.1 ± 0.9 |

From BCC(=C)C(C)(C)Cl

| product | barrier (kcal/mol) |
|---|---|
| CC(C)(Cl)C1(C)BC1 | 22.3 ± 0.6 |